Calculated reaction energies (gas phase, no zero-point energy; reactants and products apart; ±3 kJ/mol)

{"reactant": "C=C1OC(=O)OC2=NN=CC12", "reactions_kj_mol": [{"product": "C=C1OC(=O)OC2=C1CN=N2", "reaction_energy": -6, "type": "[1,5] hydrogen shift"}, {"product": "C=C1OC(=O)OC2N=NC=C12", "reaction_energy": 35, "type": "[1,5] hydrogen shift"}, {"product": "C=C1OC(=O)OC12C=CN=N2", "reaction_energy": 1, "type": "[1,5] shift of a group"}, {"product": "C=C1[OH+]C(=O)Oc2n[n-]cc21", "reaction_energy": 206, "type": "hydrogen shift"}]}

{"reactant": "C[C@@H](N)CC#C[C@@H](O)CN", "reactions_kj_mol": [{"product": "C=C=CC(O)CN.CC=N", "reaction_energy": 89}, {"product": "C/C=C/C#CC(O)CN.N", "reaction_energy": 67, "type": "loss of ammonia"}, {"product": "CC(N)CC#C/C=C/N.O", "reaction_energy": 27, "type": "loss of water"}, {"product": "C#CCC(C)N.NCC=O", "reaction_energy": 75}, {"product": "C.N=CCC#CC(O)CN", "reaction_energy": 85, "type": "loss of methane"}, {"product": "CC(N)CC#CC=O.CN", "reaction_energy": 81, "type": "loss of methylamine"}]}

{"reactant": "C=C(CO)C(=O)Cl", "reactions_kj_mol": [{"product": "C=C1COC1=O.Cl", "reaction_energy": 65, "type": "loss of hydrogen chloride"}, {"product": "C=C=C(O)Cl.C=O", "reaction_energy": 241, "type": "loss of formaldehyde"}, {"product": "OCC1=C(Cl)OC1", "reaction_energy": 150, "type": "ring closure (ring of 4)"}, {"product": "C=C1COC1(O)Cl", "reaction_energy": 96}, {"product": "CC1(C(=O)Cl)CO1", "reaction_energy": 44}, {"product": "C=CC(=O)Cl.C=O", "reaction_energy": 88, "type": "loss of formaldehyde"}, {"product": "C=C(C=O)C(=O)Cl.[H][H]", "reaction_energy": 110, "type": "loss of hydrogen"}]}

{"reactant": "C/C(C=S)=N/S.O=C1[C@@H]2S[C@]12F", "reactions_kj_mol": [{"product": "C/C(C=S)=N/SC(=O)C1(F)CS1", "reaction_energy": -277}, {"product": "C[C@@](C=S)(NS)OC1=C2S[C@]12F", "reaction_energy": 64, "type": "addition"}, {"product": "CC(=C=S)N(S)[C@@]1(O)[C@@H]2S[C@@]21F", "reaction_energy": -2, "type": "addition"}]}